Substitution at carbon, calculated reaction energy (gas phase, electronic energies; relative to the pair in contact; products in contact; ±0.7 kcal/mol)

reaction energy in kcal/mol
C=[N+]([O-])[O-].CC(=O)CCBr → CC(=O)CCC[N+](=O)[O-].[Br-]: -41.3
C=[N+]([O-])[O-].CC(=O)CCBr → C=[N+]([O-])OCCC(C)=O.[Br-]: -14.8
C=[N+]([O-])[O-].CC(Cl)C1CC1 → C=[N+]([O-])OC(C)C1CC1.[Cl-]: -4.5
C=[N+]([O-])[O-].CC(Cl)C1CC1 → CC(C[N+](=O)[O-])C1CC1.[Cl-]: -28.1
N#CCC#N.O=N[O-] → N#CCON=O.[C-]#N: +29.0